Loss of formaldehyde, calculated (gas phase, electronic energies; products apart; closed-shell steps only)

reaction energy, barrier in eV
CSC1=CCSC1(Br)CO → C=O.CSC1=C(Br)SCC1: 1.06 ± 0.03, 2.32 ± 0.03
COC(=C=O)SCC(C)Cl → C=O.CC(Cl)CSC#CO: 1.43 ± 0.03, 2.96 ± 0.03
C=CC(CO)(ON)C(=C)Cl → C=C(Cl)/C(=C/C)ON.C=O: 0.65 ± 0.03, 1.89 ± 0.03
CC(=C=S)C1CCO1 → C=O.CC1=CCC1=S: 0.30 ± 0.02, 3.06 ± 0.02
COCC(=N)CF → C=C(N)CF.C=O: 0.44 ± 0.02, 2.50 ± 0.02
CCN(OC)PC → C=O.CCNPC: -0.88 ± 0.02, 2.20 ± 0.09
C=NC(F)(CO)OCO → C=O.OC/N=C(/F)CO: 0.80 ± 0.03, 2.34 ± 0.03
C=C1CCC1(CO)CS → C=C1CCC1CS.C=O: 0.96 ± 0.03, 4.02 ± 0.03
N#CN1CONC1F → C=O.N#C/N=C(/N)F: -1.24 ± 0.02, 2.76 ± 0.03
C[C@@H]1C[C@]1(O)C(C)(C)CO → C=O.CC(C)[C@@]1(O)C[C@H]1C: 0.76 ± 0.02, 4.16 ± 0.02